Calculated reactions (gas phase, electronic energies; ±0.6 kcal/mol)

CCC=[C:1]=C(C)C=[C:2]=S → CC/C=[C:1]1/C(C)=C[C:2]1=S (ring closure (ring of 4)): formed C1–C2; activation energy 23.7 kcal/mol

CC[CH:1]=C=C(C)C=[C:2]=S → CC[C:1]#C/C(C)=C\[CH:2]=S ([1,5] hydrogen shift): broken C1–H3; formed C2–H3; activation energy 43.6 kcal/mol